COCC=O with 6 partners: lowest calculated barriers found (electronic energies, gas phase; relative to separate molecules; closed-shell steps only; ±2 kJ/mol)

barrier and reaction energy in kJ/mol
vinyl alcohol → COCC(O)CC=O   51   -114
hydrogen bromide → COCC(O)Br   73   -63
dimethylamine → COCC(O)N(C)C   81   -73
methylamine → CNC(O)COC   88   -75
isoprene → COCC1CC(C)=CCO1   103   -113
trimethylamine → COCC(OC)N(C)C   240   -35